Easiest reactions found, calculated (gas phase, electronic energies; relative to separate molecules; products apart, ions in contact; closed-shell steps only; from a machine-learned potential)

Reactions of C[C@@H](Cl)[C@@H](F)P.O=C=C1C2=CC12

| product | barrier (kJ/mol) | reaction energy (kJ/mol) |
|---|---|---|
| C[C@@H](Cl)[C@@H](F)PC(=O)C1=C2C[C@@H]21 | 95 ± 9 | -157 ± 4 |
| C[C@@H](Cl)[C@@H](F)P[C@H]1C2=C(C=O)[C@H]21 | 148 ± 4 | -144 ± 4 |
| O=CC1=C2[C@@H]1[C@H]2C[C@@H](Cl)[C@@H](F)P | 251 ± 4 | -126 ± 4 |

Reactions of BCC(C)(C#CC)CBr

| product | barrier (kJ/mol) | reaction energy (kJ/mol) |
|---|---|---|
| BC#CC.C=C(C)CBr | 104 ± 3 | 53 ± 3 |
| B=C.CC=C=C(C)CBr | 287 ± 3 | 157 ± 3 |

Reactions of C[C@@H](F)[C@@]1(C(N)=C=O)CN1

| product | barrier (kJ/mol) | reaction energy (kJ/mol) |
|---|---|---|
| CC(F)C1=C(N)C(=O)NC1 | 189 ± 9 | -248 ± 3 |
| CC(F)C1=C(N)C(=O)CN1 | 195 ± 3 | -184 ± 3 |
| CC(F)C1=NC1.NC#CO | 267 ± 3 | 265 ± 3 |
| C=CC1(C(N)=C=O)CN1.F | 269 ± 3 | 82 ± 3 |
| C[C@@H](F)[C@@]12CN1C(O)=C2N | 287 ± 3 | 71 ± 3 |

Reactions of CC(C)(CO)C(C)(C)N=O

| product | barrier (kJ/mol) | reaction energy (kJ/mol) |
|---|---|---|
| C=C(C)CO.CC(C)=NO | 165 ± 3 | 22 ± 3 |
| CC(C)=CO.CC(C)=NO | 186 ± 3 | 4 ± 3 |
| CC1(C)CON(O)C1(C)C | 217 ± 3 | 42 ± 3 |
| C=O.CC(C)C(C)(C)N=O | 400 ± 3 | 78 ± 3 |

Reactions of C=C=NC(=S)CC(C)=O

| product | barrier (kJ/mol) | reaction energy (kJ/mol) |
|---|---|---|
| C#C/N=C(\S)CC(C)=O | 126 ± 3 | 36 ± 3 |
| CC#N.CC(=O)C=C=S | 192 ± 3 | -27 ± 3 |
| C=C=NC(=S)/C=C(/C)O | 250 ± 3 | -21 ± 3 |

Reactions of CS/C(O)=N\N.OC1=CN(P)O1

| product | barrier (kJ/mol) | reaction energy (kJ/mol) |
|---|---|---|
| CSC(=O)N(N)[C@@H]1[C@@H](O)ON1P | 81 ± 4 | -180 ± 4 |
| CSC(=O)N(N)C1(O)CN(P)O1 | 81 ± 4 | -198 ± 4 |

Reactions of NC1=CCN1.S=CC(S)SS

| product | barrier (kJ/mol) | reaction energy (kJ/mol) |
|---|---|---|
| NC1=CC[NH+]1C([S-])C(S)SS | 25 ± 3 | -23 ± 3 |
| NC1=[NH+]CC1.[S-]/C=C(\S)SS | 46 ± 3 | -95 ± 3 |
| NC1=CCN1SCC(S)SS | 151 ± 3 | -69 ± 3 |

Reactions of C#CC(C)(N)CCl

| product | barrier (kJ/mol) | reaction energy (kJ/mol) |
|---|---|---|
| C#CC(=N)CC.Cl | 260 ± 2 | 48 ± 2 |
| C#CC(C)([NH3+])[CH-]Cl | 289 ± 2 | 275 ± 2 |
| C#C.C/C(N)=C/Cl | 305 ± 2 | 84 ± 2 |
| C#CC(=C)CCl.N | 322 ± 2 | 68 ± 2 |
| C=C1NC1(C)CCl | 378 ± 2 | 19 ± 2 |
| C#CC(C)=N.CCl | 434 ± 2 | 73 ± 2 |